[1,5] hydrogen shift: 6 computed examples (electronic energies, gas phase; closed-shell steps only)

(barrier, reaction energy; eV)
CC/C(F)=C(\C=O)CN → C/C=C(F)\C(=C/O)CN: 1.50 ± 0.03, 0.43 ± 0.03
C/C(C=N)=C\NN → CC(/C=N\N)=C/N: 2.87 ± 0.02, -0.39 ± 0.02
Cc1n[nH]c(Br)c1C → CC1=C(C)C(Br)N=N1: 2.39 ± 0.03, 1.05 ± 0.02
C=C(Br)/C(NC)=C(/C)N → CN/C(C(C)=N)=C(/C)Br: 1.20 ± 0.03, -0.26 ± 0.03
CC(C=S)CN=O → CC(C#[S+])C[N-]O: 2.01 ± 0.09, 1.85 ± 0.09
C#CC(C)=C=COC(C)=C=C → C=C=C(C)C#COC(C)=C=C: 2.91 ± 0.02, 0.35 ± 0.02